Computed activation energies (electronic energies, gas phase; relative to separate molecules; closed-shell steps only)

product, barrier (kcal/mol)

Reactions of CPOC(=O)Cl.S/C(Cl)=C1/CO1
CPOC(=O)S/C(Cl)=C1/CO1.Cl	35.4 ± 0.8
CPO[C@H](Cl)O[C@]1(C(=S)Cl)CO1	44.8 ± 0.8


Reactions of C[C@H]1C[C@@H]1[CH+][C@H]1CO1
CC[CH+]/C=C/C1CO1	35.2 ± 0.3
C=C/C=C\C/[O+]=C\C	41.7 ± 0.3


Reactions of C=C(C)OBC.C[C@H](N)[C@H]1OP1
CBOC(C)(C)N[C@@H](C)[C@H]1OP1	63.2 ± 0.8


Reactions of CC[C@]1(OC)NCP[C@H]1C
C/C=C(\CC)NCPOC	61.6 ± 1.0
CCC1(OC)[NH2+]CP[C-]1C	76.9 ± 0.7
C.CCC1(OC)C=PCN1	92.2 ± 2.1
CCPC/N=C(/CC)OC	96.8 ± 0.7